Computed reactions, easiest found (electronic energies, gas phase; products apart)

product, barrier, reaction energy (kcal/mol)

COC(C)(SC)C(C)(C)CF
C=C(OC)C(C)(C)CF.CS	55 ± 1	+17 ± 1
CC(=O)C(C)(C)CF.CSC	74 ± 1	-3 ± 1
C=C(C)C(C)(OC)SC.CF	92 ± 2	+22 ± 1
C=C(C)CF.COC(C)SC	108 ± 1	+21 ± 1